Isomers, calculated energies in kcal/mol (gas phase, no zero-point energy; best shapes found; machine-learned potential)

| isomer | energy |
|---|---|
| OC12N=C=C(F)OCC1=N2 | 0 |
| OC12COC(F)=C=NC1=N2 | 5 ± 1 |
| C=C1C(=[N+]=C=C([O-])F)N1O | 26 ± 1 |
| O/N=C1\C#[N+][C-]=C(F)OC1 | 31 ± 1 |
| ON1C2=C1N=C=C(F)OC2 | 69 ± 1 |

| isomer | energy |
|---|---|
| C[C@@H]1NSN[C@@H]1C#N | 0 |
| C/C(=N/S)C(N)C#N | 1 ± 2 |
| C[C@H](N=S)[C@H](N)C#N | 17 ± 2 |
| CC(N[S-])C(=[NH2+])C#N | 19 ± 2 |

| isomer | energy |
|---|---|
| C=NN(C)C(=O)C(=S)/C=C/C | 0 |
| C=NN(C)C(=O)C(=S)/C=C\C | 3 ± 1 |
| CC=C=C(SC=N)/C(O)=N/C | 6 ± 1 |
| C=NC(=O)C(=C=CC)SCN | 6 ± 1 |
| CC=C=C1SCNN(C)C1=O | 8 ± 1 |
| C=NN(C)C(=O)C(S)=C=CC | 18 ± 1 |

| isomer | energy |
|---|---|
| CC(C#N)CC(=O)F | 0 |
| C=C(F)C(C)N=C=O | 19 ± 1 |
| C/C=C(\F)CN=C=O | 19 ± 1 |
| C[C@H]1C[C@]1(F)OC#N | 53 ± 1 |